Calculated start, saddle point and product (electronic energies, gas phase; from a machine-learned potential, ±0.6 kcal/mol)

C#C/C(=C\C)CCCl → C=C=C(C=C)CCCl ([1,5] hydrogen shift)

17
reactant, positions in Å
C -0.927 -2.199 0.988
C -0.362 -1.215 0.571
C 0.292 -0.068 0.018
C 0.792 0.905 0.798
C 0.758 0.932 2.288
C 0.370 -0.006 -1.487
C -1.015 0.113 -2.098
Cl -0.912 0.198 -3.879
H -1.415 -3.061 1.370
H 1.269 1.742 0.298
H 1.767 1.017 2.690
H 0.200 1.799 2.642
H 0.295 0.034 2.690
H 0.850 -0.906 -1.874
H 0.974 0.851 -1.784
H -1.516 1.018 -1.766
H -1.629 -0.749 -1.854

17
transition state, 49.9 kcal/mol above the reactant
C -0.735 -1.387 1.559
C -0.209 -1.246 0.399
C 0.448 -0.143 -0.146
C 0.830 0.792 0.810
C 0.628 0.622 2.199
C 0.468 0.154 -1.619
C -0.933 0.071 -2.195
Cl -0.910 0.357 -3.959
H -0.901 -2.179 2.268
H 1.058 1.787 0.444
H 1.069 -0.236 2.692
H 0.601 1.517 2.808
H -0.656 -0.200 2.080
H 1.107 -0.560 -2.138
H 0.882 1.147 -1.793
H -1.586 0.823 -1.761
H -1.367 -0.912 -2.038

17
product, 3.4 kcal/mol relative to the reactant
C -1.571 -1.179 1.373
C -0.672 -0.472 0.739
C 0.231 0.253 0.118
C 1.320 0.934 0.843
C 1.727 0.645 2.082
C 0.218 0.439 -1.382
C -0.911 -0.294 -2.068
Cl -0.836 -0.035 -3.834
H -1.422 -2.235 1.559
H 1.816 1.725 0.292
H 1.267 -0.151 2.652
H 2.526 1.201 2.546
H -2.488 -0.729 1.727
H 1.172 0.098 -1.790
H 0.149 1.507 -1.607
H -1.882 0.060 -1.737
H -0.851 -1.365 -1.903

Changing bonds at start, saddle and product (Å; atoms numbered as listed): C5–H13 1.09, 1.53, 4.45; C1–H13 3.06, 1.30, 1.08